Isomers, calculated energies in kcal/mol (gas phase, electronic energies; best shapes found)

C=C1CC[C@H](C)[C@H]1S < C=C(C)C(S)=C(C)C < C=C(C)C(S)C(=C)C
0.0, 10.8 ± 0.6, 14.6 ± 0.6

CC(C)(C)C1COC1=O < CC(C)(C)C(=C=O)CO < CC(C)(C)C1=C(O)OC1
0.0, 18.5 ± 0.4, 34.0 ± 0.4

CC1COC1=O < CC(=C=O)CO < CC1=C(O)OC1
0.0, 17.4 ± 0.2, 32.4 ± 0.2

CCC(=O)C=C=C=O < CCC(=C=C=O)C=O < CC[C@]12O[C@H]1C2=C=O
0.0, 0.4 ± 0.3, 56.7 ± 0.3

C[C@H](Cl)[C@@]1(O)COC(C)(C)C1 < COC(C)(C)CC(=O)C(C)Cl < COC(C)(C)/C=C(\O)C(C)Cl
0.0, 9.7 ± 0.8, 15.9 ± 0.8

NCC1COC1=O < O=C1NCC1CO < NCC(=C=O)CO < O[C@]12NC[C@H]1CO2 < NCC1=C(O)OC1 < [NH3+]CC1=C([O-])OC1
0.0, 0.2 ± 0.5, 15.5 ± 0.5, 29.9 ± 0.5, 31.9 ± 0.5, 46.1 ± 0.5